Computed reactions, easiest found (electronic energies, gas phase; relative to separate molecules; ±0.8 kcal/mol)

reaction, reaction energy, barrier (kcal/mol)
C1COCNN1.FCC=C=S >> C=NNCCO/C(S)=C/CF  -13.6  21.5
C1COCNN1.FCC=C=S >> FC[C@@H]1S[C@H]1[C@@H]1CNNCO1  -31.8  59.2
C=C1CC1CC.OC/N=C(/O)P >> CC[C@@H]1C[C@@H]1C[C@](O)(P)/N=C\O  -37.0  35.3
C=C1CC1CC.OC/N=C(/O)P >> CCC1=C(CC(O)(P)NCO)C1  -0.6  50.0